Loss of methanethiol, calculated barrier and reaction energy (gas phase, electronic energies; products apart; closed-shell steps only)

(barrier, reaction energy; kJ/mol)
- CCN/C(C)=C(/O)SC → CCNC(C)=C=O.CS: 218 ± 3, 108 ± 3
- CSC1CCC(O)=N1 → CS.OC1=CCC=N1: 209 ± 2, 121 ± 2
- C=C(OC)C(O)SC → C=C(C=O)OC.CS: 199 ± 2, 59 ± 2
- CSC1CCC(O)=N1 → CS.O=C1CCC=N1: 265 ± 2, 73 ± 2
- COC(N)(SC)C(C)=S → COC(=N)C(C)=S.CS: 159 ± 9, 39 ± 3
- CSC(C)CC(C)=O → C=CCC(C)=O.CS: 299 ± 3, 106 ± 2
- CSC(C)CC(C)=O → C/C=C/C(C)=O.CS: 253 ± 2, 86 ± 2
- CS[C@@H](C)[C@@H](C)C=O → C=CC(C)C=O.CS: 293 ± 3, 99 ± 2
- CSC1COC1=C=N → CS.N#CC1=CCO1: 200 ± 2, -11 ± 3
- CSCC(C)C(=O)Cl → C=C(C)C(=O)Cl.CS: 250 ± 2, 87 ± 2